Calculated relative energies of isomers, kcal/mol (gas phase, no zero-point energy; best shapes found; machine-learned potential, ±0.6 kcal/mol)

isomer,energy
CNC(=O)/C=C\NSC,0
CN/C(O)=C/C=N/SC,11
C/N=C(O)/C=C/NSC,20
CNC(O)=C=CNSC,50

isomer,energy
C=CC(=N)CCl,0
C=C1NCC1Cl,13
ClCC1=CCN1,18
ClCC1=[NH+][CH-]C1,48
Cl/C=C1\[CH-]C[NH2+]1,67

isomer,energy
C=COCC(N)/C(N)=C\C=O,0
C=COC[C@@]1(N)OC=C[C@@H]1N,1
C=COCC(=N)C(N)CC=O,3
C=COC/C(N)=C(/N)CC=O,4

isomer,energy
O=NOCB(O)O,0
O=NOB(O)CO,14
OB1CON(O)O1,42

isomer,energy
C=NC(C)(Br)C[SiH2]OC,0
CO[C@@H]1[SiH2]N(C)[C@@]1(C)Br,23
C=N[C@@](C)(Br)[C@@H]([SiH3])OC,43

isomer,energy
CCC[C@@H]1C[SiH2]N(N)[C@@H]1C,0
C[C@@H](NN)[C@@]1(C)CCC[SiH2]1,15
CCC/C([SiH2]C)=C(/C)NN,20
CCC[C@@]1([C@@H](C)NN)C[SiH2]1,46

isomer,energy
C=CC1(F)C=C(C)[SiH2]O1,0
C=C=CC(F)(C=C)O[SiH3],40
C#CCC/C=C(/F)O[SiH3],41

isomer,energy
CN(C#N)CC[SiH2]O,0
CN1CC[SiH2]/C1=N\O,54
CN1CC[SiH2]/C1=[NH+]\[O-],69
CN1CC[SiH2]C1N=O,77
CN(C#[N+][O-])CC[SiH3],100

isomer,energy
CC1=C(O)CCC(=O)C1C,0
CC1=C(O)CC=C(O)C1C,9
CCC(=O)C(C)C(C)=C=O,17
C=C/C(C)=C(/O)CCC=O,25
C=C/C(O)=C(/C)C(C)C=O,26

isomer,energy
C=N/C=C1\C=CCCO1,0
C1=NC=C2CC1CCO2,18
C1=C2OCC[C@@H]3[C@H](N1)[C@H]23,22
C1=NCC2C=C1OCC2,46